Reactions found by calculation (gas phase, no zero-point energy; products apart; ±0.6 kcal/mol)

C=C(N)CC1=C(Cl)[CH2:1][CH:2]=C1 → C=C(N)CC1=C[CH2:2][CH:1]=C1Cl ([1,5] hydrogen shift): broken C1–H3; formed C2–H3; ΔE 0.8 kcal/mol; barrier 31.6 kcal/mol

C=C(N)CC1=[C:1](Cl)[CH2:2]C=C1 → C=C(N)CC1=CC=[CH:2][CH:1]1Cl ([1,5] hydrogen shift): broken C2–H3; formed C1–H3; ΔE 3.4 kcal/mol; barrier 35.0 kcal/mol

ClC1=C(CC(=[CH2:1])[NH2:2])C=CC1 → ClC1=C(CC([CH3:1])=[NH:2])C=CC1 ([1,3] hydrogen shift): broken N2–H3; formed C1–H3; ΔE -3.6 kcal/mol; barrier 66.7 kcal/mol

N[C:2](CC1=[C:3](Cl)C[CH:4]=C1)=[CH2:1] → N[C@@:2]12CC3=C[C@@H:4](C[C@@:3]31Cl)[CH2:1]2 (rearrangement): formed C1–C4, C2–C3; ΔE 33.9 kcal/mol; barrier 70.3 kcal/mol

COCC(=[NH:1])[S:2][CH:3]=O → COCC([NH:1][CH:3]=O)=[S:2] ([1,3] shift of a group): broken S2–C3; formed N1–C3; ΔE -15.5 kcal/mol; barrier 19.3 kcal/mol

COCC(=[NH:1])[S:2][CH:3]=O → COCC([NH2:1])=[S:2].[O+]#[C-:3] (loss of carbon monoxide): broken S2–C3, C3–H4; formed N1–H4; ΔE -10.6 kcal/mol; barrier 21.4 kcal/mol

COC[C:1](=[NH:2])[S:3]C=[O:4] → C(=[S:3])[OH:4].COC[C:1]#[N:2] (fragmentation): broken C1–S3, N2–H5; formed O4–H5; ΔE 10.2 kcal/mol; barrier 25.1 kcal/mol

O=CSC([CH2:3][O:2][CH3:1])=[NH:4] → O=CSC(=[CH2:3])[NH2:4].[CH2:1]=[O:2] (loss of formaldehyde): broken C1–H5, O2–C3; formed N4–H5; ΔE 12.0 kcal/mol; barrier 57.8 kcal/mol

COC[C:1](=[NH:2])[S:3][CH:4]=O → COC[C:1][NH2:2].O=[C:4]=[S:3] (fragmentation): broken C1–S3, C4–H5; formed N2–H5; ΔE 22.6 kcal/mol; barrier 61.7 kcal/mol